Calculated reactions, lowest barriers found (electronic energies, gas phase; relative to separate molecules; products apart, ions in contact; closed-shell steps only; machine-learned potential)

From CC1NC(=N)CC1=O

| product | reaction energy (kcal/mol) | barrier (kcal/mol) | kind |
|---|---|---|---|
| CC1N=C(N)CC1=O | -2.9 ± 0.6 | 48.5 ± 0.6 | [1,3] hydrogen shift |
| CC1NC(N)=CC1=O | -4.1 ± 0.6 | 64.8 ± 0.6 | [1,3] hydrogen shift |
| CC1[NH2+]C(=N)C=C1[O-] | 30.1 ± 0.6 | 69.1 ± 0.6 | hydrogen shift |
| CC(N)C(=O)CC#N | 8.0 ± 0.6 | 71.0 ± 0.6 |  |
| C=CC(=O)CC(=N)N | 13.2 ± 0.6 | 72.0 ± 0.6 |  |
| CC1NC(=N)C=C1O | 6.2 ± 0.6 | 75.3 ± 0.6 | [1,3] hydrogen shift |
| CC1=C(O)CC(=N)N1 | 12.1 ± 0.6 | 80.2 ± 0.6 | [1,3] hydrogen shift |

---

From CO[C@H](O)[C@H](S)PS

| product | reaction energy (kcal/mol) | barrier (kcal/mol) | kind |
|---|---|---|---|
| CO.O=CC(S)PS | 17.3 ± 0.6 | 48.3 ± 0.6 | loss of methanol |
| COC(O)/C=P/S.S | 21.9 ± 0.6 | 62.8 ± 0.6 | loss of hydrogen sulfide |
| CO/C=C(\S)PS.O | 16.9 ± 0.6 | 67.0 ± 0.6 | loss of water |
| CO[C@@H](S)[C@@H](O)PS | 10.5 ± 0.6 | 79.9 ± 0.6 |  |

---

From CNC1=CNOCC1

| product | reaction energy (kcal/mol) | barrier (kcal/mol) | kind |
|---|---|---|---|
| C=C(C=N)NC.C=O | -13.6 ± 0.6 | 17.8 ± 0.6 | retro-[4+2] cycloaddition |

---

From CC=C=NN1CON1

| product | reaction energy (kcal/mol) | barrier (kcal/mol) | kind |
|---|---|---|---|
| C=O.CC=C=NN=N | -33.1 ± 0.6 | 25.4 ± 2.1 | retro-[2+2] cycloaddition |

---

From CC(C)(C)[SH+]C[Si](C)(C)Cl

| product | reaction energy (kcal/mol) | barrier (kcal/mol) | kind |
|---|---|---|---|
| C.CC(C)=[S+]C[Si](C)(C)Cl | 11.4 ± 0.7 | 59.7 ± 0.7 | loss of methane |

---

From CN1C=CCO1.S=C1CCSN1

| product | reaction energy (kcal/mol) | barrier (kcal/mol) | kind |
|---|---|---|---|
| CN1OCCC1SC1=NSCC1 | -23.2 ± 0.8 | 11.2 ± 0.8 | addition |
| CN1CC(SC2=CCSN2)CO1 | -8.7 ± 0.9 | 36.2 ± 0.8 | addition |

---

From CC(N)(Cl)OC#CF

| product | reaction energy (kcal/mol) | barrier (kcal/mol) | kind |
|---|---|---|---|
| CC(=N)Cl.O=C=CF | -23.2 ± 0.6 | 17.2 ± 0.6 |  |
| CC(=N)OC#CF.Cl | 8.9 ± 0.6 | 24.7 ± 0.6 | loss of hydrogen chloride |

---

From C[C@H](Cl)[C@@](O)(N=O)N(C)O

| product | reaction energy (kcal/mol) | barrier (kcal/mol) | kind |
|---|---|---|---|
| C=NO.CC(Cl)/C(O)=N/O | -11.5 ± 0.7 | 38.5 ± 0.7 |  |
| C[C@H](Cl)[C@@](O)(N[O-])[N+](C)=O | 8.9 ± 2.1 | 38.8 ± 2.1 | [1,4] hydrogen shift |
| CC(Cl)C(=O)N(C)O.N=O | 6.0 ± 2.1 | 40.6 ± 0.7 |  |
| C=CCl.CN(O)/C(O)=N/O | 5.2 ± 0.7 | 49.7 ± 0.7 |  |
| C=N[C@](O)(N=O)[C@H](C)Cl.O | -24.3 ± 0.7 | 62.7 ± 0.7 | loss of water |

---

From CC(O)(F)CF.N=CN=C=C=O

| product | reaction energy (kcal/mol) | barrier (kcal/mol) | kind |
|---|---|---|---|
| CC(F)(CF)OC(=O)/C=N/C=N | -53.5 ± 0.8 | 28.0 ± 0.9 | addition |

---

From NSC1=CCCC1(N)N

| product | reaction energy (kcal/mol) | barrier (kcal/mol) | kind |
|---|---|---|---|
| N.N=C1CCC=C1SN | 9.1 ± 0.6 | 54.3 ± 0.6 | loss of ammonia |
| N=C(N)CC/C=C/SN | 5.3 ± 0.6 | 59.6 ± 0.6 |  |
| NS[C@]12CCC[C@@]1(N)N2 | 10.3 ± 0.6 | 78.0 ± 0.7 |  |
| N=[S+][C-]1CCCC1(N)N | 16.0 ± 0.6 | 81.8 ± 0.6 | [1,4] hydrogen shift |
| CC/C=C(/SN)C(=N)N | 5.7 ± 0.6 | 83.7 ± 2.1 |  |

---

From PC1=CC=C=N1

| product | reaction energy (kcal/mol) | barrier (kcal/mol) | kind |
|---|---|---|---|
| N#C/C=C\C#[PH2] | -13.3 ± 2.0 | 8.7 ± 2.0 | ring opening |
| N#C/C=C\C=P | -68.4 ± 2.0 | 27.3 ± 2.0 |  |
| P=C1C=CC=N1 | -68.1 ± 2.0 | 49.7 ± 2.0 | [1,5] hydrogen shift |

---

From C/C(Cl)=C/[SiH3].O/C=C\Br

| product | reaction energy (kcal/mol) | barrier (kcal/mol) | kind |
|---|---|---|---|
| C[C@](Cl)(C[SiH3])[C@@H](Br)C=O | -25.8 ± 0.6 | 31.8 ± 0.6 | addition |
| C[C@](Cl)(C[SiH3])[C@H](Br)C=O | -26.2 ± 0.6 | 34.9 ± 0.6 | addition |
| C[C@H](Cl)[C@@H]([SiH3])[C@H](Br)C=O | -26.8 ± 0.6 | 37.3 ± 0.6 | addition |
| C=C(Cl)[C@H]([SiH3])[C@@H](O)CBr | -20.4 ± 0.6 | 39.0 ± 0.6 | addition |
| C[C@H](Cl)[C@@H]([SiH3])[C@@H](Br)C=O | -27.9 ± 0.6 | 39.1 ± 0.6 | addition |
| C=C(Cl)[C@H]([SiH3])[C@H](O)CBr | -18.3 ± 0.6 | 39.7 ± 0.6 | addition |
| C/C(Cl)=C/[SiH2]O/C=C\Br.[H][H] | -14.8 ± 0.6 | 43.3 ± 0.6 |  |
| C[C@](Cl)(C=[SiH2])[C@@H](Br)CO | -1.2 ± 0.6 | 45.8 ± 0.7 | addition |